Calculated reactions, lowest barriers found (gas phase, no zero-point energy; products apart)

# CN[C@H](N)[C@@](O)(Br)OC

| product | barrier (kcal/mol) | reaction energy (kcal/mol) |
|---|---|---|
| CNC(N)C(=O)Br.CO | 50 ± 1 | 11 ± 1 |
| CN.COC(O)(Br)C=N | 57 ± 1 | 18 ± 1 |
| C/N=C/C(O)(Br)OC.N | 61 ± 1 | 15 ± 1 |


# C=C(F)/C(=N\C)OC

| product | barrier (kcal/mol) | reaction energy (kcal/mol) |
|---|---|---|
| C=N/C(OC)=C(\C)F | 42 ± 1 | 6 ± 1 |
| C=N[C@]1(OC)C[C@H]1F | 65 ± 2 | 21 ± 1 |
| C/N=C1/OCC1(C)F | 68 ± 1 | -4 ± 1 |
| C=C(F)/C(=[NH+]\[CH2-])OC | 78 ± 1 | 39 ± 1 |